Easiest computed reactions found for CC(=C=O)C1CC1, by partner (electronic energies, gas phase; relative to separate molecules)

barrier and reaction energy in kJ/mol
hydrogen bromide → CC(C(=O)Br)C1CC1   31 ± 2   -129 ± 3
formic acid → CC(C(=O)OC=O)C1CC1   67 ± 2   -106 ± 2
pyrrole → C/C(=C1/O[C@H]2C=C[C@@H]1N2)C1CC1   95 ± 4   39 ± 4
methylamine → CNC(=O)C(C)C1CC1   141 ± 3   -181 ± 3
aniline → C[C@]1(C2CC2)C(=O)[C@@]2(N)C=C[C@@H]1C=C2   163 ± 4   -11 ± 4
methyl vinyl ether → C=C(C(=O)C(C)OC)C1CC1   163 ± 2   -108 ± 2